[R]C=C=C with methyl vinyl ether (addition): computed barriers for 6 substituents R (gas phase, no zero-point energy; relative to separate molecules; lowest routes found)

R = isopropyl: C=C=CC(C)C.C=COC → C#C[C@@H](C(C)C)[C@@H](C)OC

barrier, kcal/mol
C=C=COC.C=COC → C#C[C@@H](OC)[C@@H](C)OC: 37.9 ± 0.4
C=C=C.C=COC → C#CCC(C)OC: 39.2 ± 0.3
C=C=CCF.C=COC → C#C[C@@H](CF)[C@@H](C)OC: 37.5 ± 0.6
C=C=CC(F)(F)F.C=COC → C#C[C@@H]([C@H](C)OC)C(F)(F)F: 36.1 ± 0.8
C=C=CC(C)C.C=COC → C#C[C@@H](C(C)C)[C@@H](C)OC: 38.3 ± 0.4
C=C=C[SiH3].C=COC → C#C[C@@H]([SiH3])[C@@H](C)OC: 38.8 ± 0.6